[R]C(=C)C with vinyl alcohol (addition): computed barriers against R (gas phase, electronic energies; relative to separate molecules; lowest routes found; machine-learned potential, ±0.5 kcal/mol)

R = cyanomethyl: C=C(C)CC#N.C=CO → CC(C)(CC#N)CC=O

R,barrier / kcal/mol,reaction energy / kcal/mol
H,28,-33
cyclobutyl,28,-30
methoxycarbonyl,28,-32
aminomethyl,28,-32
methoxymethyl,29,-32
cyanomethyl,29,-34
methylthio,30,-29